Calculated start, saddle point and product (gas phase, no zero-point energy; from a machine-learned potential, ±3 kJ/mol)

CS[C@H](C)[C@](C)(O)C(C)=O → CS/C(C)=C(\C)C(C)=O.O (loss of water)

24
reactant, positions in Å
C -0.266 -2.937 -1.260
S -0.500 -1.768 0.088
C -0.116 -0.221 -0.794
C 1.321 -0.175 -1.292
C -0.478 1.046 0.024
C -1.849 0.955 0.682
O -0.507 2.106 -0.907
C 0.598 1.376 1.070
C 0.772 0.495 2.270
O 1.274 2.373 0.909
H 0.779 -3.030 -1.539
H -0.859 -2.644 -2.124
H -0.622 -3.899 -0.897
H -0.799 -0.182 -1.647
H 1.518 0.789 -1.759
H 1.502 -0.948 -2.035
H 2.026 -0.323 -0.474
H -1.912 0.147 1.407
H -2.074 1.901 1.172
H -2.597 0.779 -0.089
H 0.202 2.709 -0.634
H 0.910 -0.544 1.971
H 1.624 0.844 2.846
H -0.126 0.535 2.886

24
transition state, 290 kJ/mol above the reactant
C -1.008 -2.499 -2.042
S -0.850 -2.031 -0.305
C 0.128 -0.554 -0.450
C 1.627 -0.805 -0.428
C -0.397 0.651 0.201
C -1.703 0.645 0.951
O -0.772 1.502 -1.220
C 0.652 1.539 0.835
C 1.073 1.156 2.224
O 1.125 2.492 0.248
H -0.026 -2.664 -2.481
H -1.537 -1.731 -2.599
H -1.571 -3.430 -2.076
H -0.334 0.489 -1.522
H 2.201 0.109 -0.588
H 1.894 -1.489 -1.233
H 1.969 -1.268 0.504
H -1.588 0.078 1.875
H -2.022 1.659 1.184
H -2.463 0.150 0.353
H -0.064 2.176 -1.260
H 1.173 0.076 2.316
H 2.009 1.651 2.465
H 0.304 1.480 2.926

24
product, 25 kJ/mol relative to the reactant
C -0.300 -3.001 -1.782
S -0.763 -2.291 -0.192
C 0.089 -0.755 -0.158
C 1.179 -0.544 -1.163
C -0.263 0.102 0.834
C -1.325 -0.271 1.837
O -0.341 1.836 -2.530
C 0.412 1.404 1.001
C 0.530 1.962 2.401
O 0.858 2.058 0.068
H 0.730 -3.344 -1.793
H -0.476 -2.295 -2.588
H -0.959 -3.857 -1.909
H -0.812 2.653 -2.700
H 1.819 0.282 -0.874
H 0.756 -0.298 -2.137
H 1.780 -1.446 -1.264
H -0.984 -1.048 2.525
H -1.637 0.586 2.428
H -2.206 -0.658 1.324
H 0.088 1.967 -1.674
H 0.688 1.182 3.143
H 1.348 2.676 2.418
H -0.389 2.489 2.660

Bond lengths, start to saddle to product (Å; atoms in order): C3–H14 1.09, 1.57, 4.35; C5–O7 1.41, 1.70, 3.79; O7–H14 2.42, 1.14, 0.96